Retro-[4+2] cycloaddition, calculated (gas phase, electronic energies; products apart; closed-shell steps only)

(reaction energy, barrier; kJ/mol)
CC1=COOCC1 → C=C(C)C=O.C=O: -151 ± 1, 40 ± 1
NN1CSC=C(P)N1N → C=NN.N/N=C(\P)C=S: 19 ± 3, 83 ± 3
FC1=CON=CC1 → C#N.C=C(F)C=O: -71 ± 2, 87 ± 2
CC1(Br)NC=C=CO1 → C#CC=O.CC(=N)Br: -10 ± 2, 93 ± 2
C=NC1C=C=CO/C1=N\C → C#C/C=C\N=C.CN=C=O: -88 ± 3, 142 ± 3
C1CC2=NC(C1)CO2 → C=C.C=C1N=CCO1: 23 ± 2, 155 ± 2
C[C@]1(C=O)CCC2=C[C@H]21 → C=C(C)C=O.C=C1C=C1: 121 ± 2, 191 ± 2
CC1=C=C(P)NCC1 → C=C.CC#CC(=N)P: 61 ± 2, 195 ± 2
FC1(S)CSN=CO1 → C=C(F)S.O=CN=S: 238 ± 9, 222 ± 2
CC1=CSCC(C)(C)C1 → C=C(C)C.C=C(C)C=S: 169 ± 3, 239 ± 3
C=C1C=CNCO1 → C=C=CC=N.C=O: 184 ± 2, 242 ± 2
COC1CCON=C1C → C=C.CO/C=C(\C)N=O: 172 ± 3, 245 ± 3